Computed reactions, easiest found (gas phase, no zero-point energy; relative to the pair in contact; products in contact; machine-learned potential, ±0.5 kcal/mol)

{
  "reactant": "C=[O+]C.S=C=S",
  "reactions_kcal_mol": [
    {
      "product": "C=O.C[S+]=C=S",
      "barrier": 50.2,
      "reaction_energy": 2.3,
      "type": "substitution at carbon"
    }
  ]
}

{
  "reactant": "S=C=S.[CH2-]C#N",
  "reactions_kcal_mol": [
    {
      "product": "N#CCS[C][S-]",
      "barrier": 2.9,
      "reaction_energy": 2.5,
      "type": "addition"
    },
    {
      "product": "C#C[N-]SC=S",
      "barrier": 48.4,
      "reaction_energy": 28.6,
      "type": "addition"
    }
  ]
}